Calculated barriers (electronic energies, gas phase; machine-learned potential, ±0.6 kcal/mol)

O=CC(F)(Br)C(=O)Br

| product | barrier (kcal/mol) |
|---|---|
| O=C1O[C@H](Br)[C@]1(F)Br | 46 |
| O=C=C(F)Br.O=CBr | 56 |
| O=CC1(F)OC1(Br)Br | 58 |
| O=CC(Br)(Br)C(=O)F | 63 |
| O=C(Br)[C@]1(F)O[C@H]1Br | 63 |